Isomers by computed energy, kcal/mol (gas phase, no zero-point energy; best shapes found)

| isomer | energy |
|---|---|
| C=NC(=N)C=C=O | 0.0 |
| C=NC(N)=C=C=O | 7.3 ± 0.5 |
| NC1=NCC1=C=O | 7.7 ± 0.5 |
| NC1(C=C=O)C=N1 | 27.5 ± 0.5 |
| C=[NH+]C(=N)C#C[O-] | 32.6 ± 0.5 |
| [O-]C#CC1=NC[NH2+]1 | 43.4 ± 0.5 |

---

| isomer | energy |
|---|---|
| C=C=NPC(C)C=C | 0.0 |
| C#CN1CCC(C)P1 | 1.7 ± 0.6 |
| C=[C-][N+]1=PC(C)CC1 | 15.4 ± 0.6 |
| C=[C-][N+]1=CCC(C)P1 | 29.1 ± 0.6 |

---

| isomer | energy |
|---|---|
| C/C(=N/[C@H](C)O)[C@@H](C)F | 0.0 |
| C[C@H](NCC=O)[C@@H](C)F | 1.0 ± 0.6 |
| C[C@H](/N=C\CO)[C@@H](C)F | 7.8 ± 0.6 |
| C[C@@H](F)[C@H](C)N1C[C@@H]1O | 17.3 ± 0.6 |
| [CH2-]/[N+](=C\O)[C@@H](C)[C@@H](C)F | 40.4 ± 0.6 |

---

| isomer | energy |
|---|---|
| NOC(Br)(C=O)C(=O)F | 0.0 |
| O=C(F)[C@@]1(Br)ON[C@H]1O | 7.5 ± 0.6 |
| O=C[C@@]1(Br)ON[C@]1(O)F | 14.1 ± 0.6 |

---

| isomer | energy |
|---|---|
| CC[C@@]1(Cl)BO/C(=N\C)[C@H]1O | 0.0 |
| CCC(Cl)(BO)C(O)=C=NC | 23.3 ± 0.8 |
| CCC(Cl)(BO)C([O-])=C=[NH+]C | 29.0 ± 0.8 |

---

| isomer | energy |
|---|---|
| CC[C@@H]1[C@@H](C)C[C@]1(C)O | 0.0 |
| CCC(CC)/C(C)=C/O | 0.6 ± 0.4 |
| C=C(CO)C(C)CCC | 4.3 ± 0.4 |
| C=CC(C)(CO)CCC | 4.7 ± 0.4 |
| CC[C@@H]1[C@@H](C)[C@]1(C)CO | 7.6 ± 0.4 |
| CCC(CC)C1(C)CO1 | 10.3 ± 0.4 |

---

| isomer | energy |
|---|---|
| CC(C)(C)/[O+]=C/CS | 0.0 |
| CC(C)(C)/[O+]=C\CS | 5.7 ± 0.6 |
| CC(C)COCC=[SH+] | 19.9 ± 0.6 |
| CC(C)(C)[O+]1CC1S | 24.2 ± 0.6 |

---

| isomer | energy |
|---|---|
| CC/C(C#N)=C(/N)O | 0.0 |
| CCC1C(=N)NC1=O | 0.0 |
| CCC(=C=N)C(N)=O | 6.1 ± 0.6 |
| CCC(=C=N)C(=N)O | 18.5 ± 0.6 |
| CCC1(C(=N)O)C=N1 | 36.8 ± 0.6 |
| CC[C-](C#N)C(=N)[OH2+] | 56.6 ± 0.6 |

---

| isomer | energy |
|---|---|
| C/C=N/N=C(\O)CC | 0.0 |
| CC/N=N\C(=O)CC | 18.4 ± 0.6 |
| C=N/N=C(/CC)OC | 26.4 ± 0.6 |

---

| isomer | energy |
|---|---|
| C=NC(C)(CC)C(=O)F | 0.0 |
| C=NO/C(F)=C(\C)CC | 52.1 ± 0.6 |
| C=C(CC)C1(F)ON1C | 57.7 ± 0.6 |